Computed barriers and reaction energies (gas phase, no zero-point energy; reactants and products apart; closed-shell steps only)

C[C:2](=O)[O:1]C(=O)CCF.F[B:3](F)[F:4] → C[C:2](=O)[F:4].O=C(CCF)[O:1][B:3](F)F (exchange): broken O1–C2, B3–F4; formed O1–B3, C2–F4; barrier 20.4 ± 0.9 kcal/mol   energy change +5.8 ± 0.9 kcal/mol

* * *

C1=C[CH:3]=[CH:4]C1.CC(=O)CC(=O)OC(=[O:1])[CH3:2] → CC(=O)CC(=O)OC([O:1][CH:3]1C=CC[CH2:4]1)=[CH2:2] (addition): broken C2–H5; formed O1–C3, H5–C4; barrier 43.9 ± 0.6 kcal/mol   energy change +10.8 ± 0.6 kcal/mol

* * *

C1=[CH:3]C[CH:4]=C1.CC(=O)O[C:1](C)=[O:2] → CC(=O)O[C@@:1]1(C)[O:2][C@@H:3]2C=C[C@H:4]1C2 ([4+2] cycloaddition): formed C1–C4, O2–C3; barrier 29.1 ± 0.5 kcal/mol   energy change -3.7 ± 0.5 kcal/mol

C1=C[CH:4]=C[CH2:3]1.CC(=O)O[C:1](C)=[O:2] → CC(=O)O[C:1](C)([OH:2])[CH:4]1C=C[CH:3]=C1 (addition): broken C3–H5; formed C1–C4, O2–H5; barrier 35.8 ± 0.5 kcal/mol   energy change -12.2 ± 0.5 kcal/mol

C1=C[CH:5]=[CH:4]C1.CC([O:2][C:1](C)=O)=[O:3] → CC(=[O:2])[O:3][C@H:4]1CC=C[C@H:5]1[C:1](C)=O (two become one): broken C1–O2; formed C1–C5, O3–C4; barrier 42.9 ± 0.5 kcal/mol   energy change -14.3 ± 0.5 kcal/mol

C1=CC[CH:3]=C1.CC(=O)O[C:1](C)=[O:2] → CC(=O)O[C:1](C)([OH:2])[C:3]1=CC=CC1 (addition): broken C3–H4; formed C1–C3, O2–H4; barrier 65.5 ± 0.5 kcal/mol   energy change -13.4 ± 0.5 kcal/mol

* * *

C1=[CH:3]C[CH:4]=C1.CC(=O)O[C:1](COC(F)(F)F)=[O:2] → CC(=O)O[C@@:1]1(COC(F)(F)F)[O:2][C@@H:4]2C=C[C@H:3]1C2 ([4+2] cycloaddition): formed C1–C3, O2–C4; barrier 24.3 ± 1.2 kcal/mol   energy change -4.8 ± 1.2 kcal/mol

* * *

C1=[CH:3]C=[CH:4]C1.COCC(=O)O[C:1](C)=[O:2] → COCC(=O)O[C@@:1](C)([OH:2])[C@@H:4]1C=[C:3]=CC1 (addition): broken C3–H5; formed C1–C4, O2–H5; barrier 94.4 ± 0.6 kcal/mol   energy change +54.6 ± 2.1 kcal/mol

* * *

C1=C[CH:4]=C[CH2:3]1.CC(=O)OC(=O)CC[C:1]#[N:2] → CC(=O)OC(=O)CC[C:1](=[NH:2])[CH:4]1C=C[CH:3]=C1 (addition): broken C3–H5; formed C1–C4, N2–H5; barrier 35.6 ± 1.1 kcal/mol   energy change -5.3 ± 1.1 kcal/mol

C1=[CH:2]C[CH:3]=C1.N#CCCC(=O)OC(=O)[CH3:1] → N#CCCC(=O)OC(=O)[CH2:1][CH:3]1C=C[CH2:2]C1 (addition): broken C1–H4; formed C1–C3, H4–C2; barrier 57.7 ± 1.1 kcal/mol   energy change -18.8 ± 1.1 kcal/mol

C1=[CH:3]C=[CH:4]C1.CC(=O)O[C:1](CCC#N)=[O:2] → CC(=O)O[C@:1](CCC#N)([OH:2])[C@H:4]1C=[C:3]=CC1 (addition): broken C3–H5; formed C1–C4, O2–H5; barrier 94.0 ± 1.1 kcal/mol   energy change +54.9 ± 2.3 kcal/mol